[R]NC(N)=O ([1,3] hydrogen shift): computed barriers against R (gas phase, electronic energies; closed-shell steps only; lowest routes found; machine-learned potential, ±0.5 kcal/mol)

R = ethyl: CCNC(N)=O → CC/N=C(\N)O

| R | barrier relative to R = H (kcal/mol) | reaction energy (kcal/mol) |
|---|---|---|
| bromo | -7.3 | 6.3 |
| carbamoyl | -7.3 | 9.8 |
| cyano | -6.8 | 5.0 |
| chloro | -6.5 | 6.1 |
| 2-furyl | -6.2 | 8.9 |
| dimethylphosphino | -6.2 | 12.3 |
| trifluoromethyl | -5.9 | 8.3 |
| acetyl | -5.2 | 13.8 |
| 2-thienyl | -4.9 | 11.0 |
| carboxy | -4.8 | 13.0 |
| formyl | -4.8 | 13.7 |
| mercapto | -4.7 | 13.1 |
| phenyl | -4.7 | 11.5 |
| 4-fluorophenyl | -4.6 | 11.2 |
| 4-methylphenyl | -4.6 | 11.7 |
| isopropenyl | -4.5 | 12.4 |
| 4-(trifluoromethyl)phenyl | -4.4 | 11.3 |
| methoxycarbonyl | -4.4 | 13.6 |
| 4-pyridyl | -4.3 | 11.7 |
| 4-aminophenyl | -4.2 | 12.1 |
| methylthio | -4.0 | 13.7 |
| amino | -3.5 | 12.2 |
| acetoxy | -3.3 | 9.1 |
| silyl | -3.2 | 14.1 |
| trifluoromethoxy | -3.2 | 7.2 |
| dimethylamino | -2.8 | 12.3 |
| chloromethyl | -2.7 | 12.8 |
| vinyl | -2.4 | 14.7 |
| difluoromethyl | -2.2 | 11.6 |
| phenoxy | -2.1 | 8.6 |
| cyclopropyl | -1.6 | 14.9 |
| methoxy | -1.5 | 9.2 |
| fluoromethyl | -1.4 | 14.2 |
| hydroxy | -1.3 | 9.3 |
| cyclobutyl | -1.2 | 14.9 |
| allyl | -1.1 | 14.5 |
| methyl | -0.9 | 15.1 |
| isopropyl | -0.7 | 15.5 |
| ethyl | -0.5 | 15.4 |
| tert-butyl | -0.1 | 17.6 |
| H | 0.0 | 14.9 |
| cyanomethyl | 0.1 | 12.3 |
| dihydroxyboryl | 0.1 | 19.6 |
| propargyl | 0.4 | 13.2 |
| methoxymethyl | 0.6 | 13.9 |
| carboxymethyl | 1.8 | 14.4 |
| 2-hydroxyethyl | 1.9 | 14.7 |
| hydroxymethyl | 2.9 | 15.8 |
| aminomethyl | 2.9 | 14.7 |
(R = H: 47.4 kcal/mol)